Isomers by computed energy, kcal/mol (gas phase, electronic energies; best shapes found; ±0.7 kcal/mol)

| isomer | energy |
|---|---|
| CP(C)C1CC(=O)NC1=O | 0.0 |
| CP(C)C1CC(O)=NC1=O | 15.9 |
| CP(C)C1CC(=O)N=C1O | 17.7 |
| CP(C)C1=C(O)NC(=O)C1 | 18.8 |
| CC(C(=O)N=C=O)P(C)C | 20.5 |
| CP(C)CCC(=O)N=C=O | 20.5 |
| CP(C)C1C=C(O)NC1=O | 23.6 |
| CP(C)C(C=C=O)C(N)=O | 32.1 |
| CP(C)C(=C=O)CC(=N)O | 40.6 |